Reactions found by calculation (electronic energies, gas phase; reactants and products apart; closed-shell steps only)

CC1N[C:1](C)([CH3:2])[O:3]C1=S>>CC(N[C:1](C)=[CH2:2])C(=S)[OH:3]
broken C1-O3, C2-H4; formed O3-H4
barrier 2.00 ± 0.03 eV, energy change 0.53 ± 0.03 eV

CC1C(=S)O[C:2](C)([CH3:3])[NH:1]1>>CC(C(=S)O[C:2](C)=[CH2:3])[NH2:1]
broken N1-C2, C3-H4; formed N1-H4
barrier 3.34 ± 0.03 eV, energy change 0.95 ± 0.03 eV

CC1(C)OC(=S)[CH:2]([CH3:1])[NH:3]1>>CC(C)(OC(=S)[CH:2]=[CH2:1])[NH2:3]
broken C1-H4, C2-N3; formed N3-H4
barrier 3.40 ± 0.03 eV, energy change 0.66 ± 0.03 eV

CC1[NH:1]C(C)(C)O[C:2]1=[S:3]>>C[C@H]1[N:1]2C(C)(C)O[C@@:2]12[SH:3]
broken N1-H4; formed N1-C2, S3-H4
barrier 3.80 ± 0.03 eV, energy change 2.15 ± 0.03 eV

CC1(C)N[CH:1](C)[C:3](=S)[O:2]1>>CC(C)(N[C:1](C)=[C:3]=S)[OH:2]
broken C1-H4, O2-C3; formed O2-H4
barrier 3.81 ± 0.03 eV, energy change 1.33 ± 0.03 eV

C[P:3]1C[C:4]1(C)Cl.NN1C(S)[O:2][CH2:1]1>>C[P:3]1C[C@:4](C)(Cl)[CH2:1]N(N)[C@@H](S)[O:2]1
broken C1-O2, P3-C4; formed C1-C4, O2-P3
barrier 2.79 ± 0.04 eV, energy change -2.64 ± 0.04 eV

C#CC(=S)C(=O)[BH-:1]1[CH2:2][S+:3]1C>>C#CC(=S)C(=O)[B:1]([CH3:2])[S:3]C
broken B1-H4, C2-S3; formed C2-H4
barrier 2.05 ± 0.03 eV, energy change -1.10 ± 0.03 eV

C#CC(=S)[C:1](=O)[BH-:2]1[CH2:3][S+:4]1C>>C#CC(=S)[C:1](=O)[CH2:3][BH:2][S:4]C
broken C1-B2, C3-S4; formed C1-C3
barrier 2.26 ± 0.03 eV, energy change -0.90 ± 0.03 eV

C[S+]1[BH-](C(=O)C(=S)[C:2]#[CH:1])[CH2:3]1>>C[S+]1[BH-]2C(=O)C(=S)[C:2](=[CH2:1])[CH:3]21
broken C3-H4; formed C1-H4, C2-C3
barrier 2.92 ± 0.09 eV, energy change -1.34 ± 0.03 eV

C[S+]1[BH-]([C:4](=O)[C:3](=S)[C:2]#[CH:1])[CH2:5]1>>C[S+]1[BH-]2[C:4](=O)[C:2](=[C:3]=S)[CH2:1][CH:5]21
broken C3-C4, C5-H6; formed C1-C5, C1-H6, C2-C4
barrier 3.12 ± 0.03 eV, energy change -1.42 ± 0.03 eV

CS(=O)([CH2:1][B:3](O)O)=[O:2]>>CS(=O)(=[CH2:1])[O:2][B:3](O)O
broken C1-B3; formed O2-B3
barrier 1.42 ± 0.02 eV, energy change 1.08 ± 0.03 eV

CS(=O)([CH2:1]B(O)O)=[O:2]>>CS(=O)(=[CH:1]B(O)O)[OH:2]
broken C1-H3; formed O2-H3
barrier 2.51 ± 0.02 eV, energy change 1.56 ± 0.02 eV

CS(=O)(=O)[CH2:1][B:2](O)[OH:3]>>CS(=O)(=O)[CH3:1].O[B:2]=[O:3]
broken C1-B2, O3-H4; formed C1-H4
barrier 2.72 ± 0.02 eV, energy change 1.36 ± 0.02 eV

O=S(CB(O)O)([CH3:1])=[O:2]>>O=S(CB(O)O)(=[CH2:1])[OH:2]
broken C1-H3; formed O2-H3
barrier 2.76 ± 0.02 eV, energy change 2.04 ± 0.03 eV

C[S:2](=O)([CH2:1]B(O)[OH:4])=[O:3]>>C[S:2](=O)[OH:3].OB1[CH2:1][O:4]1
broken C1-S2, O4-H5; formed C1-O4, O3-H5
barrier 3.77 ± 0.03 eV, energy change 3.03 ± 0.02 eV

O=[S:1](CB(O)[OH:4])([CH3:2])=[O:3]>>O=[S:1](CB(O)[O:4][CH3:2])[OH:3]
broken S1-C2, O4-H5; formed C2-O4, O3-H5
barrier 4.24 ± 0.03 eV, energy change 0.83 ± 0.02 eV

C=C(C)N[C@H:1]1[SiH2:2][CH2:3][C@@H:4]1CC>>C=C(C)N/[CH:1]=[CH:4]/CC.[SiH2:2]=[CH2:3]
broken C1-Si2, C3-C4
barrier 3.09 ± 0.09 eV, energy change 1.95 ± 0.03 eV

C=C(C)[NH:1][C@@H:2]1[C@@H](CC)C[SiH2:3]1>>C=C(C)[NH:1][Si@H:3]1C[C@H](CC)[CH2:2]1
broken N1-C2, Si3-H4; formed N1-Si3, C2-H4
barrier 3.09 ± 0.03 eV, energy change -1.24 ± 0.03 eV

C[C:2](N[C@H]1[SiH2]C[C@@H]1[CH2:3]C)=[CH2:1]>>C[C@H:2]1N[C@H]2[SiH2]C[C@@H]2[C@@H:3](C)[CH2:1]1
broken C3-H4; formed C1-C3, C2-H4
barrier 4.79 ± 0.04 eV, energy change -0.51 ± 0.03 eV

C[N:4]=C=[C:3]1CC[CH:2]1N=[CH2:1]>>C[N:4]1C#[C:3]CC/[CH:2]=N/[CH2:1]1
broken C2-C3; formed C1-N4
barrier 1.49 ± 0.03 eV, energy change 0.55 ± 0.03 eV

CN=[C:4]=C1CC[CH:3]1[N:2]=[CH2:1]>>C/N=[CH:4]/C1=[CH:3]CC1.[CH:1]#[N:2]
broken C1-H5, N2-C3; formed C4-H5
barrier 1.96 ± 0.03 eV, energy change -0.29 ± 0.03 eV

C=N[CH:1]1CC[C:2]1=C=NC>>C=[N+]=[CH:1]CC[C:2]#C[N-]C
broken C1-C2
barrier 2.14 ± 0.09 eV, energy change 2.04 ± 0.09 eV

CN=[C:5]=[C:4]1C[CH2:3][CH:2]1N=[CH2:1]>>C/N=[C:5]1\[CH2:1]N=[CH:2][C:4]12C[CH2:3]2
broken C2-C3; formed C1-C5, C3-C4
barrier 2.15 ± 0.09 eV, energy change -1.43 ± 0.03 eV